Lowest calculated barriers found (gas phase, electronic energies; products apart; closed-shell steps only; from a machine-learned potential)

Start: CC(C)NC#CN
1. CC(C)=[NH+]/[C-]=C/N; barrier 49 ± 1 kcal/mol, energy change 19 ± 1 kcal/mol
2. C=CC.N=C=CN; barrier 49 ± 1 kcal/mol, energy change 12 ± 1 kcal/mol
3. CC(C)/N=C\[C]N; barrier 69 ± 1 kcal/mol, energy change 10 ± 1 kcal/mol
4. CC(C)N[C]C=N; barrier 71 ± 1 kcal/mol, energy change 5 ± 1 kcal/mol
5. C.C/C=N/C#CN; barrier 88 ± 2 kcal/mol, energy change 17 ± 1 kcal/mol
6. CC(C)N=C=C=N.[H][H]; barrier 92 ± 1 kcal/mol, energy change 35 ± 1 kcal/mol


Start: C/C(=C/N)CNCO
1. C/C(=C/N)CN.C=O; barrier 38 ± 1 kcal/mol, energy change 17 ± 1 kcal/mol
2. C=C(C)C=N.NCO; barrier 42 ± 1 kcal/mol, energy change 12 ± 1 kcal/mol
3. C=NC/C(C)=C\N.O; barrier 46 ± 1 kcal/mol, energy change 11 ± 1 kcal/mol
4. C[C@@H]1CNCO[C@@H]1N; barrier 59 ± 1 kcal/mol, energy change -12 ± 1 kcal/mol
5. CC(C=N)CNCO; barrier 76 ± 1 kcal/mol, energy change -1 ± 1 kcal/mol
6. CC1(CN)CN1CO; barrier 87 ± 1 kcal/mol, energy change 14 ± 1 kcal/mol


Start: C#CC(F)CONC
1. C#CC(F)CO.C=N; barrier 58 ± 1 kcal/mol, energy change -19 ± 1 kcal/mol
2. C#C/C=C/ONC.F; barrier 63 ± 1 kcal/mol, energy change 4 ± 1 kcal/mol
3. C=O.CNC=C=CF; barrier 67 ± 2 kcal/mol, energy change -19 ± 1 kcal/mol


Start: CCC(=N)C(=N)CC[SiH2]C
1. CCC1=C(N)CC[SiH](C)N1; barrier 60 ± 1 kcal/mol, energy change -30 ± 1 kcal/mol
2. CCC(=N)[C@@H]1CC[Si@H](C)N1; barrier 63 ± 1 kcal/mol, energy change -29 ± 1 kcal/mol
3. C=C[SiH2]C.CCC(N)=C=N; barrier 65 ± 1 kcal/mol, energy change 46 ± 1 kcal/mol
4. CCC=N.C[SiH2]CCC#N; barrier 104 ± 1 kcal/mol, energy change 11 ± 1 kcal/mol